Lowest calculated barriers found (electronic energies, gas phase; reactants and products apart; closed-shell steps only)

reactant: C=C(N)C(C)(N=O)OC
product: C=C=N.CO/C(C)=N\O
barrier: 1.92 ± 0.03 eV
reaction energy: +0.47 ± 0.03 eV

reactant: C=C(N)C(C)(N=O)OC
product: C=C=N.CO/C(C)=N/O
barrier: 1.96 ± 0.03 eV
reaction energy: +0.27 ± 0.03 eV

reactant: C=C(N)C(C)(N=O)OC
product: C=C(N)C(C)=O.CN=O
barrier: 2.45 ± 0.03 eV
reaction energy: -0.13 ± 0.03 eV

reactant: C=C(N)C(C)(N=O)OC
product: COC(C)(N=O)C(C)=N
barrier: 2.84 ± 0.03 eV
reaction energy: -0.11 ± 0.03 eV

---

reactant: COC(=O)C(O)C(=N)N
product: CO[C@]1(O)NC(=N)[C@@H]1O
barrier: 2.51 ± 0.03 eV
reaction energy: +1.31 ± 0.03 eV

reactant: COC(=O)C(O)C(=N)N
product: CO.N=C(N)C=O.[C-]#[O+]
barrier: 2.54 ± 0.03 eV
reaction energy: +1.44 ± 0.03 eV

reactant: COC(=O)C(O)C(=N)N
product: COC(=O)C(O)=C(N)N
barrier: 2.59 ± 0.03 eV
reaction energy: -0.05 ± 0.03 eV

reactant: COC(=O)C(O)C(=N)N
product: CO/C(O)=C\O.N=C=N
barrier: 2.74 ± 0.03 eV
reaction energy: +2.33 ± 0.03 eV

reactant: COC(=O)C(O)C(=N)N
product: COC(=O)C(O)C#N.N
barrier: 2.82 ± 0.03 eV
reaction energy: +0.74 ± 0.03 eV

---

reactant: C=CC(N)(N)C(C)C(C)C
product: C=CC(C)C.CC=C(N)N
barrier: 2.59 ± 0.03 eV
reaction energy: +0.58 ± 0.03 eV

reactant: C=CC(N)(N)C(C)C(C)C
product: C=CC(=N)C(C)C(C)C.N
barrier: 2.60 ± 0.03 eV
reaction energy: +0.27 ± 0.03 eV

reactant: C=CC(N)(N)C(C)C(C)C
product: C[C@H]1CCCC(N)(N)[C@@H]1C
barrier: 3.24 ± 0.09 eV
reaction energy: -1.11 ± 0.03 eV

reactant: C=CC(N)(N)C(C)C(C)C
product: CC(C)[C@H](C)[C@@]1(N)N[C@H]1C
barrier: 3.24 ± 0.03 eV
reaction energy: +0.22 ± 0.03 eV

reactant: C=CC(N)(N)C(C)C(C)C
product: C=C.CC(C)C(C)C(=N)N
barrier: 3.43 ± 0.03 eV
reaction energy: +0.32 ± 0.03 eV

reactant: C=CC(N)(N)C(C)C(C)C
product: C=CC(=N)N.CCC(C)C
barrier: 4.04 ± 0.03 eV
reaction energy: +0.16 ± 0.03 eV

reactant: C=CC(N)(N)C(C)C(C)C
product: CC(C)[C@H]1C[C@H](C)C1(N)N
barrier: 4.24 ± 0.03 eV
reaction energy: -0.22 ± 0.03 eV

---

reactant: CSC(CC=O)CCC#N
product: CS[C@H]1CC=C=N[C@H](O)C1
barrier: 2.35 ± 0.03 eV
reaction energy: +1.42 ± 0.03 eV

reactant: CSC(CC=O)CCC#N
product: CSC(/C=C/O)CCC#N
barrier: 3.00 ± 0.03 eV
reaction energy: +0.35 ± 0.03 eV

reactant: CSC(CC=O)CCC#N
product: CS.N#CC/C=C/CC=O
barrier: 3.30 ± 0.03 eV
reaction energy: +1.06 ± 0.03 eV

reactant: CSC(CC=O)CCC#N
product: CS[C@H]1C[C@H](O)[C@@H](C#N)C1
barrier: 3.42 ± 0.03 eV
reaction energy: -0.26 ± 0.03 eV

reactant: CSC(CC=O)CCC#N
product: CSC(CC=O)CC=C=N
barrier: 4.09 ± 0.03 eV
reaction energy: +1.17 ± 0.03 eV

---

reactant: C=C1OOC1=C=C=O.CC1=C(Cl)NN1
product: C=C1OO[C@]1(C=C=O)[C@]1(C)NN=C1Cl
barrier: 0.72 ± 0.04 eV
reaction energy: -1.73 ± 0.04 eV

reactant: C=C1OOC1=C=C=O.CC1=C(Cl)NN1
product: C=C1OO/C1=C\C(=O)C1(C)NN=C1Cl
barrier: 0.92 ± 0.04 eV
reaction energy: -1.93 ± 0.04 eV

---

reactant: C[C@H](O)[C@]1(CO)C=NCCC1
product: CC=O.OCC1=CNCCC1
barrier: 1.95 ± 0.03 eV
reaction energy: +0.59 ± 0.03 eV

reactant: C[C@H](O)[C@]1(CO)C=NCCC1
product: C=C.C=N/C=C(\CO)C(C)O
barrier: 3.20 ± 0.03 eV
reaction energy: +1.91 ± 0.03 eV

reactant: C[C@H](O)[C@]1(CO)C=NCCC1
product: CC/C=N\C=C(\CO)C(C)O
barrier: 5.64 ± 0.03 eV
reaction energy: +0.68 ± 0.03 eV